Isomers, calculated energies in kJ/mol (electronic energies, gas phase; best shapes found; from a machine-learned potential)

isomer,energy
C=CN(C)CC#N,0
C=NC1=CN(C)C1,135 ± 2
CN1CC2=NCC21,267 ± 2

---

isomer,energy
C/N=C/CCC#N,0
CN/C=C\CC#N,22 ± 2
CN[C@H]1C[C@H]1C#N,62 ± 2
C/N=C/C1CC1=N,165 ± 2
C=NC1CC[C]N1,175 ± 2

---

isomer,energy
C/N=C(\F)CC(F)(F)F,0
CN/C(F)=C/C(F)(F)F,39 ± 3
C/N=C(\F)C(F)(F)CF,78 ± 3

---

isomer,energy
C/N=C1/CSCC1O,0
C=N/C(=C/CO)CS,82 ± 2
C=N/C(=C/OC)CS,110 ± 2
C/N=C(/CS)C1CO1,127 ± 2
CN[C@]1([C@@H]2CO2)CS1,131 ± 2

---

isomer,energy
CCCC/C(=N/C=O)C(C)N,0
CCCC/C(=N\C=O)C(C)N,1 ± 3
CCC/C=C(\N=C/O)C(C)N,2 ± 3
CC/C=C\C(=N/CO)C(C)N,74 ± 3

---

isomer,energy
C/N=C1/C[Si](C)(C)N=C1C,0
C/N=C(\C#N)C[Si](C)(C)C,26 ± 3
CN/C(C#N)=C\[Si](C)(C)C,44 ± 3
C=[NH+][C-](C#N)C[Si](C)(C)C,127 ± 3
C=NC(=C=N)C[Si](C)(C)C,159 ± 3

---

isomer,energy
C/C=N/C=C(\O)CC,0
C=NC(C)C(=O)CC,8 ± 2
CC/N=C\C(=O)CC,21 ± 2
C/C=N\C=C(\O)CC,31 ± 2
[C-]#[N+][C@@H](C)[C@H](O)CC,40 ± 2
CC[C@]1(O)C=N[C@H]1C,69 ± 2
CC[C@]12O[C@H]1N[C@H]2C,129 ± 2

---

isomer,energy
C/N=C1/CCOC1,0
C=N/C(=C\C)CO,33 ± 2
C=C/C(CO)=N/C,44 ± 2
C/N=C1\COC1C,64 ± 2
C=CC1(NC)CO1,90 ± 2
C=C=C(CO)NC,103 ± 2
CN1CC=C1CO,108 ± 2

---

isomer,energy
CC1=C(C)NC=CC1,0
CC1=NC[C@H]2C[C@@]12C,29 ± 2
C[C@H]1N=C[C@H]2C[C@]21C,43 ± 2
C[C@H]1N=C[C@@H]2C[C@]12C,43 ± 2
C=C=C(C)CCC=N,137 ± 2

---

isomer,energy
C=C1CCCC(O)C1=O,0
C=CC(=O)C(O)=C(C)C,63 ± 2
C=CC(=O)C(O)C(=C)C,81 ± 2
C=CC(O)C(=O)C(=C)C,84 ± 2
CC(=C=O)CC/C=C/O,113 ± 2